Calculated reactions (gas phase, no zero-point energy; products apart; closed-shell steps only)

reactant: O=C1OCC[C:2]1([CH3:1])[F:3]
product: O=C1OCC[C:2]1=[CH2:1].[FH:3]
bonds: broken C1-H4, C2-F3; formed F3-H4
barrier: 60 ± 1 kcal/mol
reaction energy: 14 ± 1 kcal/mol

reactant: C[C:1]1([F:2])C(=O)OC[CH2:3]1
product: C[C:1]1=[CH:3]COC1=O.[FH:2]
bonds: broken C1-F2, C3-H4; formed F2-H4
barrier: 61 ± 1 kcal/mol
reaction energy: 6 ± 1 kcal/mol

reactant: CC1(F)C[CH2:1][O:2][C:3]1=O
product: CC(F)(C[CH:1]=[O:2])[CH:3]=O
bonds: broken C1-H4, O2-C3; formed C3-H4
barrier: 81 ± 1 kcal/mol
reaction energy: 20 ± 1 kcal/mol

reactant: CC1(F)C(=O)[O:3][CH2:2][CH2:1]1
product: CC(F)(C(=O)[OH:3])[CH:1]=[CH2:2]
bonds: broken C1-H4, C2-O3; formed O3-H4
barrier: 87 ± 1 kcal/mol
reaction energy: 9 ± 1 kcal/mol

---

reactant: C[BH2-:3][S+:1]1C[CH:2]1c1ccccc1
product: C[BH:3][S:1]C[CH2:2]c1ccccc1
bonds: broken S1-C2, B3-H4; formed C2-H4
barrier: 40 ± 2 kcal/mol
reaction energy: -36 ± 1 kcal/mol